Substitution at oxygen: 8 computed examples (gas phase, no zero-point energy; relative to separate molecules; closed-shell steps only; from a machine-learned potential)

barrier in eV
- C#[N+][O-].C=C(C)C(C)=C=O → C#N.C=C(C)C(C)=C=[O+][O-]: 3.23 ± 0.03
- CC(=C=O)[N+](=O)[O-].CS → CC(=C=O)N=O.C[SH]=O: 2.27 ± 0.03
- C=[N+](C)[O-].CC(=C=O)P(C)C → C=NC.CC(=C=O)P(C)(C)=O: 1.60 ± 0.03
- O=C=CC[N+](=O)[O-].P → O=C=CCN=O.O=[PH3]: 1.96 ± 0.09
- CS.O=C=CC[N+](=O)[O-] → C[SH]=O.O=C=CCN=O: 2.36 ± 0.03
- CC(=C=O)[N+](=O)[O-].P → CC(=C=O)N=O.O=[PH3]: 2.50 ± 0.03
- C=[N+](C)[O-].COCCC=C=O → C=NC.C[O+]([O-])CCC=C=O: 3.02 ± 0.03
- CS(=O)(=O)CC=C=O.P → CS(=O)CC=C=O.O=[PH3]: 3.13 ± 0.03